[1,5] shift of a group, calculated (gas phase, no zero-point energy; closed-shell steps only; from a machine-learned potential, ±0.6 kcal/mol)

reaction energy in kcal/mol
C=C1C=NNC1(C)C>>CC1(C)C/C1=C/N=N  39
NC1=CC=CC1(N)S>>NC1=C(S)C(N)C=C1  -3
O=C1CC/C1=C1/CS1>>S=C1COC2=C1CC2  6
CC1=CN=C(O)C1C>>CC1(C)C=NC(O)=C1  8
CC1(C=O)C=CC=NC1>>CC1=CC=CN(C=O)C1  -17
NC1=CC=CC1(N)S>>NC1(N)C=CC=C1S  0